Isomers, calculated energies in kcal/mol (gas phase, electronic energies; best shapes found; ±0.6 kcal/mol)

isomer,energy
CC(=N)C1=NCOC(C)C1,0.0
C/C=C/C(=N\CO)C(C)=N,18.3
C/C=C\C(=N/CO)C(C)=N,19.0
C=CC/C(=N\CO)C(C)=N,20.2
C=C([NH-])C1=[NH+]COC(C)C1,51.0

isomer,energy
N=C1CCCCC1,0.0
CCC1CCC1=N,23.8
N[C@@]12CC[C@@H]1CC2,35.8

isomer,energy
C=NNN(F)C1(O)CCCO1,0.0
C=NNN(F)C(=O)OCCC,3.3
C=NNN(F)C(=O)CCCO,5.2

isomer,energy
C[SiH2]/C(C#N)=C(\O)C(C)CBr,0.0
C[SiH2]C(C#N)/C(O)=C(\C)CBr,6.1
C=C(CBr)/C(O)=C(\C=N)[SiH2]C,22.2
C[SiH2]C(=C=N)/C(O)=C(\C)CBr,24.5

isomer,energy
COC(=O)OCC(C)(C)C,0.0
COC(=O)CC(C)(C)CO,3.3
CO[C@]1(O)O[C@@H]1C(C)(C)C,37.3
CC(C)(C)COC1(O)CO1,37.5

isomer,energy
CC1=CS[SiH2]NC(C)=C1,0.0
CC1=CC(C)=N[SiH2]C1S,17.5
CC1=C=C(C)C(S)[SiH2]N1,50.5
CC#CC(C)N[SiH2]C=S,58.9

isomer,energy
C=C1CC(=O)C(F)C1,0.0
C=C1C=C(O)C(F)C1,1.3
C[C@]12CC(=O)[C@@]1(F)C2,23.9

isomer,energy
O=C1C=C(S)CCC1,0.0
O=C1CCCC(=S)C1,3.1
OC1=CC(S)=CCC1,13.3
OC1=CCCC(S)=C1,13.6
C=CC/C(S)=C\C=O,29.8
C=C/C(S)=C\C(=C)O,33.5
C=CCC(S)C=C=O,34.3

isomer,energy
FC1C=C(S)NC1,0.0
NCC(F)C#CS,32.0
NCC=C=C(F)S,35.9
[NH3+]CC(F)C#C[S-],46.0

isomer,energy
CCO[SiH](N)O,0.0
CCO[SiH2]NO,88.9
CC[OH+][SiH2][N-]O,152.7